[1,3] hydrogen shift: 8 computed examples (electronic energies, gas phase; reactants and products apart; closed-shell steps only)

barrier, reaction energy in kcal/mol
- CC1(N)C(=S)CNC1=S → CC1(N)C(=S)CN=C1S: 41.3 ± 0.6, 8.5 ± 0.6
- C=C(O)N/C=C/N(C)N → C=C(O)/N=C/CN(C)N: 67.7 ± 0.6, -2.0 ± 0.6
- C=CCC(N)=O.NNC(=S)Cl → C=CCC(N)=O.N/N=C(/S)Cl: 51.5 ± 0.8, 6.6 ± 0.8
- C[C@@H]1COCC[C@@H](C(=O)O)C1 → CC1COCCC(=C(O)O)C1: 76.6 ± 0.5, 24.1 ± 0.4
- CC(=N)C(N)S → CC(=N)C([NH3+])[S-]: 25.9 ± 0.4, 13.9 ± 0.4
- C/C=C\CS/C(CC)=N\C → C/C=C\CS/C(=C/C)NC: 67.0 ± 0.7, 8.0 ± 0.7
- C=C(C)C(CO)C(=O)O → C=C(C)C(CO)=C(O)O: 73.2 ± 0.4, 20.0 ± 0.4
- CC1(C)C[C@@H](O)[Si@@H]1CN → CC1(C)CC(O)[Si-]1C[NH3+]: 54.9 ± 0.6, 38.4 ± 0.6